Computed activation energies (electronic energies, gas phase; relative to separate molecules; from a machine-learned potential)

From CC(Br)P(C)S.CC1(C)CON1
  CC(Br)P(C)SNC(C)(C)CO   barrier 1.59 ± 0.10 eV

From CCS[C@@]1(C)OC[C@@H]1C
  C/C=C(\C)SCC.C=O   barrier 2.19 ± 0.03 eV  (retro-[2+2] cycloaddition)
  C=C1OCC1C.CCS   barrier 2.58 ± 0.03 eV
  C=CC.CCSC(C)=O   barrier 2.75 ± 0.03 eV  (retro-[2+2] cycloaddition)
  C=C(SCC)C(C)CO   barrier 2.88 ± 0.03 eV
  CCSCC(C)C(C)=O   barrier 3.09 ± 0.03 eV
  CCOCC(C)C(C)=S   barrier 3.11 ± 0.03 eV
  CCS/C(C)=C(\C)CO   barrier 3.95 ± 0.03 eV

From CC(=O)OC(=[NH2+])C1=CC1
  CC(=O)[C@@H]1C[C@]12OC2=[NH2+]   barrier 1.35 ± 0.03 eV
  CC(=O)[NH2+]C(=O)C1=CC1   barrier 1.52 ± 0.03 eV  ([1,3] shift of a group)